Calculated reactions, lowest barriers found (electronic energies, gas phase; products apart; from a machine-learned potential)

Reactant: N[C@@]1(Cl)S[C@@H]2C[C@@H]21
Product: Cl.N=C1S[C@@H]2C[C@H]12
Barrier: 20 ± 1 kcal/mol
Reaction energy: 9 ± 1 kcal/mol

Reactant: N[C@@]1(Cl)S[C@@H]2C[C@@H]21
Product: N=C(Cl)[C@H]1C[C@H]1S
Barrier: 25 ± 1 kcal/mol
Reaction energy: -9 ± 1 kcal/mol

Reactant: N[C@@]1(Cl)S[C@@H]2C[C@@H]21
Product: C=C[C@@H]1S[C@@]1(N)Cl
Barrier: 63 ± 2 kcal/mol
Reaction energy: -8 ± 1 kcal/mol

Reactant: N[C@@]1(Cl)S[C@@H]2C[C@@H]21
Product: C1=CC1.NC(=S)Cl
Barrier: 78 ± 1 kcal/mol
Reaction energy: 36 ± 1 kcal/mol